Computed reactions, easiest found (gas phase, electronic energies; products apart; machine-learned potential)

O=C1OCC1B(O)O

| product | barrier (kcal/mol) | reaction energy (kcal/mol) | kind |
|---|---|---|---|
| C=CB(O)O.O=C=O | 41 ± 1 | -10 ± 1 | retro-[2+2] cycloaddition |
| OB(O)OC1=CCO1 | 49 ± 1 | 9 ± 1 | [1,3] shift of a group |
| O=C=CCOB(O)O | 49 ± 1 | -5 ± 1 |  |
| OB1O[C@]2(O)OC[C@H]12 | 55 ± 1 | 37 ± 1 |  |
| C=O.O=C=CB(O)O | 56 ± 1 | 27 ± 1 | retro-[2+2] cycloaddition |
| O=C=C(CO)B(O)O | 80 ± 1 | 7 ± 1 |  |
| OB(O)C1=C(O)OC1 | 85 ± 1 | 25 ± 1 | [1,3] hydrogen shift |


CS(=O)(=O)C1COC1=O

| product | barrier (kcal/mol) | reaction energy (kcal/mol) | kind |
|---|---|---|---|
| C=CS(C)(=O)=O.O=C=O | 43 ± 1 | -14 ± 1 | retro-[2+2] cycloaddition |
| CS1(=O)=CCOC(=O)O1 | 52 ± 1 | 36 ± 1 | [1,3] shift of a group |
| CS(=O)(O)=C1COC1=O | 57 ± 1 | 40 ± 1 | [1,3] hydrogen shift |
| C=O.CS(=O)(=O)C=C=O | 61 ± 1 | 33 ± 1 | retro-[2+2] cycloaddition |
| C=S(=O)(O)C1COC1=O | 67 ± 1 | 46 ± 1 | [1,3] hydrogen shift |
| CS(=O)(=O)C1=C(O)OC1 | 89 ± 1 | 24 ± 1 | [1,3] hydrogen shift |


O=CC1COC1=O

| product | barrier (kcal/mol) | reaction energy (kcal/mol) | kind |
|---|---|---|---|
| C=CC=O.O=C=O | 38 ± 1 | -18 ± 1 | retro-[2+2] cycloaddition |
| C=O.O=C=CC=O | 54 ± 1 | 28 ± 1 | retro-[2+2] cycloaddition |
| O=C1OC/C1=C\O | 69 ± 1 | 7 ± 1 | [1,3] hydrogen shift |
| O=C=C(C=O)CO | 78 ± 1 | 6 ± 1 |  |
| O=CCC=O.[C-]#[O+] | 81 ± 2 | 6 ± 1 | loss of carbon monoxide |


CC#CC1COC1=O

| product | barrier (kcal/mol) | reaction energy (kcal/mol) | kind |
|---|---|---|---|
| C=CC#CC.O=C=O | 41 ± 1 | -17 ± 1 | retro-[2+2] cycloaddition |
| C=O.CC#CC=C=O | 55 ± 1 | 33 ± 1 | retro-[2+2] cycloaddition |
| CC#CC(=C=O)CO | 79 ± 1 | 14 ± 1 |  |
| CC#CC1=C(O)OC1 | 88 ± 1 | 26 ± 1 | [1,3] hydrogen shift |


CC(=O)CC1COC1=O

| product | barrier (kcal/mol) | reaction energy (kcal/mol) | kind |
|---|---|---|---|
| C=CCC(C)=O.O=C=O | 43 ± 1 | -11 ± 1 | retro-[2+2] cycloaddition |
| C=C1C[C@H]2CO[C@@]2(O)O1 | 60 ± 1 | 20 ± 1 |  |
| C=O.CC(=O)CC=C=O | 60 ± 1 | 37 ± 1 | retro-[2+2] cycloaddition |
| CC1(O)CC2=C(OC2)O1 | 67 ± 1 | 55 ± 1 |  |
| C=C(O)CC1COC1=O | 72 ± 1 | 12 ± 1 | [1,3] hydrogen shift |
| CC(=O)CC(=C=O)CO | 83 ± 1 | 17 ± 1 |  |


CSC1COC1=O

| product | barrier (kcal/mol) | reaction energy (kcal/mol) | kind |
|---|---|---|---|
| C=CSC.O=C=O | 43 ± 1 | -16 ± 1 | retro-[2+2] cycloaddition |
| C=O.CSC=C=O | 57 ± 1 | 35 ± 1 | retro-[2+2] cycloaddition |
| C[S+]1C=C([O-])OC1 | 58 ± 1 | 27 ± 1 | [1,2] shift of a group |
| CSC(=C=O)CO | 80 ± 1 | 14 ± 1 |  |
| CSC1=C(O)OC1 | 90 ± 1 | 29 ± 1 | [1,3] hydrogen shift |